Easiest reactions found, calculated (gas phase, no zero-point energy; products apart; closed-shell steps only)

CN/C(Cl)=N/CN
  CN=C=NCN.Cl   ΔE +0.89 ± 0.02 eV, barrier 1.10 ± 0.02 eV  (loss of hydrogen chloride)
  C=N.CNC(=N)Cl   ΔE +0.81 ± 0.02 eV, barrier 2.83 ± 0.02 eV

C=C/C=N/C(N)(C#N)OC=C
  C=C/C=N/C(=N)C#N.CC=O   ΔE -0.04 ± 0.03 eV, barrier 1.29 ± 0.03 eV  (loss of acetaldehyde)
  C=C/C=N/C(N)=C=N.C=C=O   ΔE +1.33 ± 0.03 eV, barrier 2.49 ± 0.03 eV  (loss of ketene)

C=C=CC#[N+]C(C)(C)C
  C=CC=C=NC([CH2+])(C)C   ΔE +1.75 ± 0.09 eV, barrier 2.92 ± 0.03 eV  ([1,6] hydrogen shift)
  C=C(C)C=C=[N+]=C(C)C   ΔE -0.14 ± 0.03 eV, barrier 4.02 ± 0.03 eV  ([1,5] shift of a group)

NS/C(=C(\N)Br)C1CS1
  N.N=C(Br)C(=S)C1CS1   ΔE +0.28 ± 0.03 eV, barrier 1.05 ± 0.03 eV  (loss of ammonia)

C=C(OC)[C@H](C)[C@H](N)CN
  C/C=C(/C)OC.N/C=C/N   ΔE +1.09 ± 0.03 eV, barrier 2.65 ± 0.03 eV
  C=C(OC)C(C)[C-](N)C[NH3+]   ΔE +2.85 ± 0.03 eV, barrier 3.20 ± 0.03 eV  ([1,3] hydrogen shift)
  C=C(CC)OC.N=CCN   ΔE +0.88 ± 0.03 eV, barrier 4.57 ± 0.03 eV
  C=C(OC)C(C)CN.C=N   ΔE +1.07 ± 0.03 eV, barrier 4.67 ± 0.03 eV

CN(O)CSN(C)[SiH3]
  CN(O)C=S.CN[SiH3]   ΔE -0.24 ± 0.02 eV, barrier 2.43 ± 0.03 eV
  C=NC.CN([SiH3])SO   ΔE -0.46 ± 0.02 eV, barrier 2.51 ± 0.09 eV
  C/N=C\SN(C)[SiH3].O   ΔE -1.16 ± 0.03 eV, barrier 2.58 ± 0.02 eV  (loss of water)
  C=NCSN(C)[SiH3].O   ΔE -0.93 ± 0.02 eV, barrier 2.58 ± 0.02 eV  (loss of water)
  CN[SiH2]SCN(C)O   ΔE -1.50 ± 0.02 eV, barrier 3.11 ± 0.02 eV

C=C1S[C@H](C)[C@H]1Cl
  C=CC(Cl)C(C)=S   ΔE +0.19 ± 0.02 eV, barrier 2.80 ± 0.09 eV
  C[C@H]1S[C@@H]2C[C@]12Cl   ΔE +0.58 ± 0.02 eV, barrier 3.42 ± 0.02 eV

NC1=CC1O
  N[C]/C=C\O   ΔE -0.31 ± 0.02 eV, barrier 1.21 ± 0.02 eV  (ring opening)
  C=C(N)C=O   ΔE -1.82 ± 0.02 eV, barrier 1.49 ± 0.02 eV
  N=C1C=C1.O   ΔE +0.71 ± 0.02 eV, barrier 2.13 ± 0.02 eV  (loss of water)
  NC1(O)C=C1   ΔE +0.12 ± 0.02 eV, barrier 2.20 ± 0.02 eV  ([1,3] shift of a group)
  NC1=CC1=O.[H][H]   ΔE +0.60 ± 0.02 eV, barrier 3.28 ± 0.02 eV  (loss of hydrogen)